[R]NC(=S)NSC ([1,3] hydrogen shift): calculated barriers against R (gas phase, no zero-point energy; lowest routes found; from a machine-learned potential, ±0.7 kcal/mol)

R = methyl: CNC(=S)NSC → C[NH2+]/C([S-])=N/SC

barrier, kcal/mol
CNC(=S)NSC → C[NH2+]/C([S-])=N/SC: 47.9
CSNC(=S)NCC(C)=O → CS/N=C(\[S-])[NH2+]CC(C)=O: 49.7
CSNC(N)=S → CS/N=C(/[NH3+])[S-]: 50.1
CSNC(=S)Nc1ccncc1 → CS/N=C(\[S-])[NH2+]c1ccncc1: 51.3
CSNC(=S)Nc1ccco1 → CS/N=C(\[S-])[NH2+]c1ccco1: 51.5